Calculated reactions, lowest barriers found (gas phase, no zero-point energy; relative to separate molecules; products apart, ions in contact)

{
  "reactant": "C=C1C[C@](Cl)(SC)C[C@H]1C",
  "reactions_kj_mol": [
    {
      "product": "C=C1C=C(SC)CC1C.Cl",
      "reaction_energy": 40,
      "barrier": 152,
      "error": 3,
      "type": "loss of hydrogen chloride"
    },
    {
      "product": "C=C1C[C@@](C)(SCl)C[C@H]1C",
      "reaction_energy": 2,
      "barrier": 282,
      "error": 3
    },
    {
      "product": "C[C@@H]1C[C@]2(Cl)C[C@@]1(C)CS2",
      "reaction_energy": -67,
      "barrier": 375,
      "error": 3
    }
  ]
}


{
  "reactant": "CCC1CC(=O)N1O",
  "reactions_kj_mol": [
    {
      "product": "CC[C@H]1C[C@@]1(O)N=O",
      "reaction_energy": 111,
      "barrier": 189,
      "error": 2
    },
    {
      "product": "C=CCC.O=C=NO",
      "reaction_energy": 118,
      "barrier": 191,
      "error": 2,
      "type": "retro-[2+2] cycloaddition"
    },
    {
      "product": "C/C=C\\C/C(O)=N/O",
      "reaction_energy": -2,
      "barrier": 206,
      "error": 2
    },
    {
      "product": "C=C=O.CC/C=N/O",
      "reaction_energy": 98,
      "barrier": 248,
      "error": 2,
      "type": "retro-[2+2] cycloaddition"
    },
    {
      "product": "CCC1=NC(=O)C1.O",
      "reaction_energy": -72,
      "barrier": 302,
      "error": 2,
      "type": "loss of water"
    }
  ]
}


{
  "reactant": "C=CCC(=C/O)/C=N/O",
  "reactions_kj_mol": [
    {
      "product": "C=CC/C(C=O)=C/NO",
      "reaction_energy": 27,
      "barrier": 50,
      "error": 3,
      "type": "[1,5] hydrogen shift"
    }
  ]
}


{
  "reactant": "FC1OCOC1=S",
  "reactions_kj_mol": [
    {
      "product": "C=O.O=C1SC1F",
      "reaction_energy": 147,
      "barrier": 216,
      "error": 2,
      "type": "loss of formaldehyde"
    },
    {
      "product": "O=C1SCOC1F",
      "reaction_energy": -43,
      "barrier": 240,
      "error": 2,
      "type": "[1,3] shift of a group"
    },
    {
      "product": "O=CC(=S)OCF",
      "reaction_energy": 32,
      "barrier": 317,
      "error": 2
    },
    {
      "product": "O=COC(F)C=S",
      "reaction_energy": 3,
      "barrier": 328,
      "error": 2
    },
    {
      "product": "FC1=C(S)OCO1",
      "reaction_energy": 98,
      "barrier": 330,
      "error": 2,
      "type": "[1,3] hydrogen shift"
    },
    {
      "product": "O=COC(=S)CF",
      "reaction_energy": 6,
      "barrier": 345,
      "error": 9
    }
  ]
}


{
  "reactant": "C[Si](N)(S)/C=C/O",
  "reactions_kj_mol": [
    {
      "product": "C=CO.C[Si](N)=S",
      "reaction_energy": 86,
      "barrier": 175,
      "error": 2
    },
    {
      "product": "C[Si]([NH3+])(S)/C=C/[O-]",
      "reaction_energy": 137,
      "barrier": 203,
      "error": 2,
      "type": "[1,5] hydrogen shift"
    },
    {
      "product": "C[Si](N)(S)CC=O",
      "reaction_energy": -30,
      "barrier": 246,
      "error": 2,
      "type": "[1,3] hydrogen shift"
    }
  ]
}


{
  "reactant": "C#C[SiH2]/C(=N\\CC)OC",
  "reactions_kj_mol": [
    {
      "product": "C#C[SiH2]OC.[C-]#[N+]CC",
      "reaction_energy": -6,
      "barrier": 150,
      "error": 3
    },
    {
      "product": "C#C[SiH2]C(=O)N(C)CC",
      "reaction_energy": -66,
      "barrier": 221,
      "error": 3,
      "type": "[1,3] shift of a group"
    },
    {
      "product": "C#C[SiH]=C=NCC.CO",
      "reaction_energy": 180,
      "barrier": 286,
      "error": 3,
      "type": "loss of methanol"
    },
    {
      "product": "C#C[SiH2]C(=N)OC.C=C",
      "reaction_energy": 87,
      "barrier": 313,
      "error": 3,
      "type": "loss of ethylene"
    },
    {
      "product": "C.C#C/[SiH]=C(\\N=C)OC",
      "reaction_energy": 199,
      "barrier": 368,
      "error": 3,
      "type": "loss of methane"
    }
  ]
}


{
  "reactant": "CCCC(F)(Cl)CC",
  "reactions_kj_mol": [
    {
      "product": "C/C=C(\\F)CCC.Cl",
      "reaction_energy": 82,
      "barrier": 216,
      "error": 2,
      "type": "loss of hydrogen chloride"
    },
    {
      "product": "CC/C=C(/F)CC.Cl",
      "reaction_energy": 89,
      "barrier": 222,
      "error": 2,
      "type": "loss of hydrogen chloride"
    },
    {
      "product": "CC/C=C(\\Cl)CC.F",
      "reaction_energy": 65,
      "barrier": 266,
      "error": 2,
      "type": "loss of hydrogen fluoride"
    },
    {
      "product": "C/C=C(/Cl)CCC.F",
      "reaction_energy": 68,
      "barrier": 266,
      "error": 2,
      "type": "loss of hydrogen fluoride"
    },
    {
      "product": "CC/C=C(/Cl)CC.F",
      "reaction_energy": 71,
      "barrier": 282,
      "error": 2,
      "type": "loss of hydrogen fluoride"
    },
    {
      "product": "CCCC(C)(F)CCl",
      "reaction_energy": 6,
      "barrier": 310,
      "error": 2
    }
  ]
}


{
  "reactant": "CCN1[C@H](C)[C@@]1(C)C(N)=S",
  "reactions_kj_mol": [
    {
      "product": "CCN1[C@H](C)[C@@]1(C)C(=N)S",
      "reaction_energy": 58,
      "barrier": 174,
      "error": 3,
      "type": "[1,3] hydrogen shift"
    },
    {
      "product": "C/C=N/C(C)/C(C)=C(\\N)S",
      "reaction_energy": 5,
      "barrier": 216,
      "error": 3
    },
    {
      "product": "C=C.C[C@H]1N[C@]1(C)C(N)=S",
      "reaction_energy": 83,
      "barrier": 304,
      "error": 3,
      "type": "loss of ethylene"
    },
    {
      "product": "C=CC(C)(NCC)C(N)=S",
      "reaction_energy": -14,
      "barrier": 306,
      "error": 3
    }
  ]
}


{
  "reactant": "C=C=C(N)N=N.SC=C=C1CC1",
  "reactions_kj_mol": [
    {
      "product": "C=C=C(N)N=[NH2+].[S-]C=C=C1CC1",
      "reaction_energy": 37,
      "barrier": 66,
      "error": 4,
      "type": "hydrogen transfer between molecules"
    },
    {
      "product": "C=C=C(N)NNC(C=S)=C1CC1",
      "reaction_energy": -154,
      "barrier": 90,
      "error": 4,
      "type": "addition"
    },
    {
      "product": "N=N/C(N)=C/CC1(C#CS)CC1",
      "reaction_energy": -223,
      "barrier": 122,
      "error": 4,
      "type": "addition"
    }
  ]
}


{
  "reactant": "NC/C(CO)=N/S",
  "reactions_kj_mol": [
    {
      "product": "C=C(CN)N=S.O",
      "reaction_energy": 108,
      "barrier": 192,
      "error": 9,
      "type": "loss of water"
    },
    {
      "product": "NC/C(CO)=[NH+]/[S-]",
      "reaction_energy": -5,
      "barrier": 217,
      "error": 2,
      "type": "[1,2] hydrogen shift"
    },
    {
      "product": "N/C=C(\\CO)NS",
      "reaction_energy": 20,
      "barrier": 255,
      "error": 2,
      "type": "[1,3] hydrogen shift"
    },
    {
      "product": "NCC1(NS)CO1",
      "reaction_energy": 51,
      "barrier": 290,
      "error": 2
    }
  ]
}


{
  "reactant": "C[C@]1(C#N)[C@@H](F)CN1N",
  "reactions_kj_mol": [
    {
      "product": "CC(=C=N)C(F)CN=N",
      "reaction_energy": 64,
      "barrier": 150,
      "error": 3
    },
    {
      "product": "CC(=C=N)C(F)/C=N/N",
      "reaction_energy": 45,
      "barrier": 303,
      "error": 3
    },
    {
      "product": "CC1(C#N)C=CN1N.F",
      "reaction_energy": 74,
      "barrier": 328,
      "error": 3,
      "type": "loss of hydrogen fluoride"
    }
  ]
}


{
  "reactant": "CS[C@H](CO)[C@H](N)N=C=N",
  "reactions_kj_mol": [
    {
      "product": "CSC(C=N)CO.N#CN",
      "reaction_energy": 65,
      "barrier": 122,
      "error": 3
    },
    {
      "product": "CS[C@H](CO)[C@H]([NH3+])N=C=[N-]",
      "reaction_energy": 85,
      "barrier": 143,
      "error": 3,
      "type": "[1,5] hydrogen shift"
    },
    {
      "product": "CS[C@H](CO)[C@H](N)NC#N",
      "reaction_energy": -11,
      "barrier": 238,
      "error": 3
    },
    {
      "product": "CS/C=C\\O.N=C/N=C/N",
      "reaction_energy": 53,
      "barrier": 281,
      "error": 3
    },
    {
      "product": "C=C(SC)C(N)N=C=N.O",
      "reaction_energy": 60,
      "barrier": 302,
      "error": 3,
      "type": "loss of water"
    },
    {
      "product": "CS/C(=C/N=C=N)CO.N",
      "reaction_energy": 73,
      "barrier": 303,
      "error": 3,
      "type": "loss of ammonia"
    },
    {
      "product": "CSCCO.N#C/N=C/N",
      "reaction_energy": 21,
      "barrier": 341,
      "error": 3
    }
  ]
}